Computed reactions, easiest found (gas phase, electronic energies; products apart; closed-shell steps only)

# C=CN(O)/C=C/C

| product | barrier (kcal/mol) | reaction energy (kcal/mol) | kind |
|---|---|---|---|
| C/C=C/N1CC1O | 54.7 ± 2.1 | -22.6 ± 0.5 |  |
| C#C.CC/C=N\O | 67.9 ± 0.5 | +24.3 ± 0.5 | loss of acetylene |

---

# O=S(=O)(Cl)COC(F)(F)F

| product | barrier (kcal/mol) | reaction energy (kcal/mol) | kind |
|---|---|---|---|
| FC(F)(F)OCCl.O=S=O | 58.6 ± 0.8 | -5.1 ± 0.7 | loss of sulfur dioxide |
| O=S(=O)(CCl)OC(F)(F)F | 62.5 ± 0.8 | -2.0 ± 0.7 |  |
| O=S(O)(Cl)=COC(F)(F)F | 65.4 ± 0.7 | +46.4 ± 0.7 | [1,3] hydrogen shift |
| O=C(F)F.O=S(=O)(Cl)CF | 82.3 ± 0.7 | +10.7 ± 0.7 |  |

---

# C[C@@]1(O)OCC[C@H]1CO

| product | barrier (kcal/mol) | reaction energy (kcal/mol) | kind |
|---|---|---|---|
| CC(=O)C(CO)CCO | 43.5 ± 0.4 | +2.4 ± 0.4 |  |
| C.O=C1OCCC1CO | 84.9 ± 0.4 | -4.1 ± 0.4 | loss of methane |

---

# C=C1PC(=O)N1C(=N)F

| product | barrier (kcal/mol) | reaction energy (kcal/mol) | kind |
|---|---|---|---|
| C=C1N=C(O)P1.N#CF | 47.9 ± 0.6 | +49.9 ± 0.6 |  |
| C=C=NC(=N)F.O=C=P | 55.5 ± 0.6 | +36.3 ± 0.6 | retro-[2+2] cycloaddition |
| CC1=PC(=O)N1C(=N)F | 56.1 ± 0.7 | +0.2 ± 0.6 |  |
| CC1=NC(=O)P1.N#CF | 57.5 ± 0.6 | +39.9 ± 0.6 |  |
| C=C(NC(=N)F)P=C=O | 59.3 ± 0.6 | +0.7 ± 0.6 |  |
| C=C=P.N=C(F)N=C=O | 61.3 ± 0.7 | +29.3 ± 0.6 | retro-[2+2] cycloaddition |
| C#CPC(=O)/N=C(/N)F | 66.9 ± 0.7 | +16.7 ± 0.6 |  |
| C=C1P=C(O)N1C(=N)F | 75.7 ± 0.6 | +16.5 ± 0.6 | [1,3] hydrogen shift |